Calculated reactions, lowest barriers found (gas phase, no zero-point energy; products apart; closed-shell steps only; ±0.7 kcal/mol)

C=NC(Cl)(CC)OC(C)=S
→ CC/C(Cl)=N/CSC(C)=O: energy change -21 kcal/mol, barrier 15 kcal/mol  ([3,3] sigmatropic shift)
→ C=N/C(Cl)=C\C.CC(=O)S: energy change +8 kcal/mol, barrier 35 kcal/mol
→ C=N/C(=C/C)OC(C)=S.Cl: energy change +14 kcal/mol, barrier 36 kcal/mol  (loss of hydrogen chloride)
→ C=NC(Cl)(CC)SC(C)=O: energy change -10 kcal/mol, barrier 42 kcal/mol  ([1,3] shift of a group)
→ C=C1OC(Cl)(CC)NCS1: energy change -4 kcal/mol, barrier 46 kcal/mol

* * *

CCB1CCN=NC1(C)OC
→ CC[B-]12CC[NH+](CO1)N=C2C: energy change -31 kcal/mol, barrier 31 kcal/mol
→ CC[B-]1([OH+]C)CC=NN=C1C: energy change -10 kcal/mol, barrier 47 kcal/mol
→ CCB1CC=NN=C1C.CO: energy change +7 kcal/mol, barrier 47 kcal/mol  (loss of methanol)
→ C.CCB1CC=NN=C1OC: energy change -1 kcal/mol, barrier 52 kcal/mol  (loss of methane)
→ C=C(OC)[B-]1(CC)CCN=[NH+]1: energy change -13 kcal/mol, barrier 58 kcal/mol

* * *

CC(C[SiH3])C(C)(C)CF
→ C=C(C)C(C)C[SiH3].CF: energy change +24 kcal/mol, barrier 90 kcal/mol  (loss of fluoromethane)

* * *

C/C=C(/OCC)C(Cl)C=N
→ C=C/C(=C/C=N)OCC.Cl: energy change +13 kcal/mol, barrier 45 kcal/mol  (loss of hydrogen chloride)
→ C#N.CCO/C(=C/Cl)CC: energy change +8 kcal/mol, barrier 49 kcal/mol  (loss of hydrogen cyanide)
→ C=C.CCC(=O)C(Cl)C=N: energy change +8 kcal/mol, barrier 49 kcal/mol  (loss of ethylene)
→ C=C/C(=C\C=N)OCC.Cl: energy change +11 kcal/mol, barrier 53 kcal/mol  (loss of hydrogen chloride)
→ CC=C=C(Cl)C=N.CCO: energy change +28 kcal/mol, barrier 70 kcal/mol  (loss of ethanol)
→ CCO[C@]1(CC)N=C[C@H]1Cl: energy change +6 kcal/mol, barrier 91 kcal/mol
→ CCO[C@H]1[C@H](Cl)C=N[C@H]1C: energy change -13 kcal/mol, barrier 97 kcal/mol